Ring opening: 6 computed examples (gas phase, electronic energies; closed-shell steps only; from a machine-learned potential)

barrier, reaction energy in eV
- O=C(O)CC1C=C(S)C1 → C=C(S)/C=C/CC(=O)O: 1.48 ± 0.03, -0.34 ± 0.03
- CC(=O)OC1=CC(C)C1 → C=C(/C=C/C)OC(C)=O: 1.51 ± 0.02, -0.33 ± 0.02
- CCC1C=CC1 → C=C/C=C\CC: 1.68 ± 0.02, -0.47 ± 0.01
- C1=CC(Cc2ccccc2)C1 → C=C/C=C/Cc1ccccc1: 1.48 ± 0.02, -0.50 ± 0.02
- O=[N+]([O-])C1=C[C@H]([C@H]2CO2)C1 → C=C(/C=C\C1CO1)[N+](=O)[O-]: 1.55 ± 0.03, -0.33 ± 0.03
- C[C@]12NN1[C@H]2F → CC1=[NH+][N-]C1F: 2.11 ± 0.09, +0.36 ± 0.02